Computed reactions, easiest found (gas phase, electronic energies; products apart; closed-shell steps only; from a machine-learned potential)

C=C(Br)C(C)CSN
* Br.C#CC(C)CSN, barrier 291 ± 2 kJ/mol, ΔE = 146 ± 3 kJ/mol  (loss of hydrogen bromide)
* C[C@@]1(Br)C[C@H]1CSN, barrier 348 ± 9 kJ/mol, ΔE = 31 ± 2 kJ/mol
* C[C@@H]1CSNC[C@@H]1Br, barrier 374 ± 2 kJ/mol, ΔE = -73 ± 2 kJ/mol

* * *

CCS[C@@H](N)[C@H]1C[C@H]1F
* CCS.N=C[C@H]1C[C@H]1F, barrier 196 ± 3 kJ/mol, ΔE = 74 ± 3 kJ/mol
* CCSC(F)C/C=C\N, barrier 266 ± 3 kJ/mol, ΔE = -60 ± 3 kJ/mol
* CCSC(N)/C=C(/C)F, barrier 292 ± 3 kJ/mol, ΔE = -53 ± 3 kJ/mol
* C=C(CF)C(N)SCC, barrier 315 ± 3 kJ/mol, ΔE = -32 ± 3 kJ/mol
* CCSC(N)C1C=C1.F, barrier 329 ± 3 kJ/mol, ΔE = 148 ± 3 kJ/mol  (loss of hydrogen fluoride)
* CCSC=N.FC1CC1, barrier 364 ± 3 kJ/mol, ΔE = 65 ± 3 kJ/mol

* * *

CCS[C@@]1(SBr)C[C@@H]1C
* C=CC[C-](SCC)[SH+]Br, barrier 213 ± 3 kJ/mol, ΔE = 93 ± 3 kJ/mol
* [CH2-]/C(C)=C(\SBr)[SH+]CC, barrier 317 ± 3 kJ/mol, ΔE = 126 ± 3 kJ/mol

* * *

C=C(C)OC(C)C(=C)S
* C=C1SC(C)(C)OC1C, barrier 138 ± 3 kJ/mol, ΔE = -77 ± 3 kJ/mol
* C/C=C(\S)CCC(C)=O, barrier 149 ± 3 kJ/mol, ΔE = -80 ± 3 kJ/mol  ([3,3] sigmatropic shift)
* CC1OC(C)(C)CC1=S, barrier 151 ± 3 kJ/mol, ΔE = -90 ± 3 kJ/mol
* C/C=C(/S)CCC(C)=O, barrier 154 ± 3 kJ/mol, ΔE = -74 ± 3 kJ/mol  ([3,3] sigmatropic shift)
* C=C1SC[C@@H](C)O[C@@H]1C, barrier 259 ± 9 kJ/mol, ΔE = -57 ± 3 kJ/mol
* CC1=C[C@@](C)(S)[C@@H](C)O1, barrier 379 ± 3 kJ/mol, ΔE = -86 ± 3 kJ/mol

* * *

CCC(C)(N=O)OC
* C=O.CC/C(C)=N/O, barrier 183 ± 2 kJ/mol, ΔE = -22 ± 2 kJ/mol  (loss of formaldehyde)
* C/C=C(\C)OC.N=O, barrier 199 ± 2 kJ/mol, ΔE = 113 ± 9 kJ/mol
* CCC(C)=O.CN=O, barrier 238 ± 2 kJ/mol, ΔE = 5 ± 2 kJ/mol
* C=C(CC)N=O.CO, barrier 299 ± 2 kJ/mol, ΔE = 71 ± 2 kJ/mol  (loss of methanol)

* * *

CC[C@@]12N[C@]1(N)C2=C=N
* CCC(=N)C(N)=C=C=N, barrier 81 ± 3 kJ/mol, ΔE = -226 ± 3 kJ/mol
* CCC(=C=C=N)C(=N)N, barrier 81 ± 3 kJ/mol, ΔE = -222 ± 3 kJ/mol